Easiest reactions found, calculated (gas phase, no zero-point energy; relative to separate molecules)

CC1=CC(=N)O1.COC(=S)C=O

| product | barrier (kcal/mol) | reaction energy (kcal/mol) |
|---|---|---|
| C=C1OC(=N)[C@@H]1[C@H](O)C(=S)OC | 23.1 ± 0.8 | -22.4 ± 0.8 |

---

C=C(N=N)C(C)C

| product | barrier (kcal/mol) | reaction energy (kcal/mol) |
|---|---|---|
| CC(C)C1=NNC1 | 36.7 ± 0.5 | 3.4 ± 0.5 |
| C=C1[N-][NH2+]CC1C | 64.7 ± 0.5 | 20.8 ± 0.5 |
| C[C@@H]1C[C@]1(C)N=N | 79.2 ± 2.1 | 3.0 ± 0.5 |